Calculated reactions, lowest barriers found (electronic energies, gas phase; products apart; closed-shell steps only; machine-learned potential, ±0.4 kcal/mol)

Reactant: C=C1[C@H](C(=O)O)OO[C@@H]1O
Product: CC1=COOC1O.O=C=O
Reaction energy: -13.2 kcal/mol
Barrier: 47.1 kcal/mol

Reactant: C=C1[C@H](C(=O)O)OO[C@@H]1O
Product: C=C(C=O)C(OO)C(=O)O
Reaction energy: 8.1 kcal/mol
Barrier: 52.7 kcal/mol

Reactant: C=C1[C@H](C(=O)O)OO[C@@H]1O
Product: C=C1COOC1O.O=C=O
Reaction energy: -4.6 kcal/mol
Barrier: 80.4 kcal/mol

Reactant: C=C1[C@H](C(=O)O)OO[C@@H]1O
Product: C=CC(OOC=O)C(=O)O
Reaction energy: 1.2 kcal/mol
Barrier: 87.5 kcal/mol